Computed reactant, transition state and product (electronic energies, gas phase; machine-learned potential, ±0.6 kcal/mol)

CN[C@H]([SiH2]S)[C@@H](C)OC → C/C=C(/NC)[SiH2]S.CO (loss of methanol)

Reactant (Å):
C 2.58 -0.09 0.30
N 1.20 -0.45 0.61
C 0.20 0.36 -0.12
Si -0.14 1.95 0.84
S -1.21 1.32 2.59
C -1.04 -0.48 -0.45
C -2.20 0.37 -0.93
O -0.80 -1.41 -1.48
C -0.11 -2.59 -1.11
H 2.80 0.98 0.41
H 2.80 -0.37 -0.72
H 3.24 -0.64 0.96
H 1.04 -0.38 1.61
H 0.64 0.63 -1.09
H -0.90 2.96 0.08
H 1.13 2.54 1.28
H -0.75 2.32 3.36
H -1.33 -1.02 0.46
H -1.90 0.98 -1.78
H -3.02 -0.28 -1.24
H -2.58 1.03 -0.14
H -0.51 -3.00 -0.18
H -0.28 -3.31 -1.91
H 0.96 -2.42 -0.98

Transition state (Å), 59.6 kcal/mol above it:
C 2.44 -0.33 0.60
N 1.07 -0.50 1.06
C 0.07 0.25 0.30
Si -0.07 2.03 0.66
S -0.86 2.23 2.66
C -1.07 -0.56 -0.11
C -2.41 0.04 -0.41
O -0.47 -0.93 -1.68
C 0.12 -2.24 -1.77
H 2.75 0.72 0.52
H 2.54 -0.78 -0.39
H 3.12 -0.84 1.27
H 1.02 -0.25 2.04
H 0.24 -0.16 -1.17
H -0.93 2.77 -0.28
H 1.26 2.67 0.66
H -0.49 3.51 2.85
H -1.10 -1.56 0.33
H -2.30 0.94 -1.00
H -3.04 -0.66 -0.94
H -2.88 0.31 0.54
H -0.67 -2.98 -1.79
H 0.68 -2.29 -2.70
H 0.78 -2.42 -0.92

Product (Å), at 4.1 kcal/mol:
C 1.29 -1.59 1.45
N 0.83 -0.24 1.63
C -0.25 0.26 0.90
Si -0.50 2.10 1.11
S 0.22 2.51 3.09
C -1.04 -0.54 0.15
C -2.25 -0.11 -0.62
O 0.68 0.14 -2.47
C 1.05 -1.20 -2.71
H 1.49 -1.83 0.40
H 0.55 -2.31 1.81
H 2.20 -1.73 2.02
H 1.51 0.43 1.94
H 0.33 0.18 -1.57
H -1.91 2.50 0.99
H 0.30 2.88 0.14
H 0.37 3.82 2.86
H -0.81 -1.60 0.10
H -2.49 0.94 -0.45
H -2.09 -0.23 -1.70
H -3.12 -0.70 -0.34
H 1.29 -1.29 -3.76
H 1.94 -1.49 -2.13
H 0.25 -1.90 -2.47

Changing bonds at start, saddle and product (Å; atoms numbered as listed): C3–H14 1.10, 1.53, 2.54; C6–O8 1.42, 1.72, 3.20; O8–H14 2.53, 1.17, 0.96


CCC(=O)C(C)(C)C=O → CC(C)=CO.CC=C=O

Reactant (Å):
C 2.29 -0.93 -1.59
C 1.35 0.03 -0.89
C 0.36 -0.67 0.01
O 0.45 -1.85 0.27
C -0.82 0.16 0.57
C -1.50 -0.61 1.69
C -0.36 1.54 1.02
C -1.79 0.28 -0.59
O -1.94 1.27 -1.26
H 2.86 -1.51 -0.86
H 1.74 -1.64 -2.20
H 2.99 -0.39 -2.22
H 1.90 0.74 -0.27
H 0.79 0.64 -1.60
H -1.84 -1.59 1.34
H -2.36 -0.05 2.05
H -0.81 -0.77 2.51
H -1.21 2.07 1.46
H 0.42 1.46 1.78
H 0.00 2.14 0.19
H -2.37 -0.64 -0.80

Transition state (Å), 59.5 kcal/mol above it:
C 2.34 -0.70 -1.77
C 1.38 -0.05 -0.79
C 0.76 -0.93 0.09
O 0.63 -1.94 0.65
C -1.15 0.28 0.67
C -1.81 -0.57 1.70
C -0.43 1.51 1.17
C -1.49 0.13 -0.65
O -0.91 0.75 -1.64
H 3.26 -1.04 -1.29
H 1.88 -1.55 -2.26
H 2.61 0.02 -2.54
H 1.72 0.84 -0.28
H 0.26 0.47 -1.40
H -2.44 -1.34 1.24
H -2.43 0.03 2.37
H -1.07 -1.09 2.32
H -1.11 2.09 1.79
H 0.43 1.26 1.80
H -0.10 2.14 0.34
H -2.21 -0.65 -0.91

Product (Å), at 32.2 kcal/mol:
C 2.57 -0.01 -2.23
C 2.65 0.25 -0.75
C 2.50 -0.70 0.15
O 2.34 -1.53 0.95
C -1.70 0.00 0.77
C -2.99 -0.27 1.49
C -0.61 0.61 1.59
C -1.58 -0.30 -0.52
O -0.48 -0.13 -1.32
H 3.54 0.11 -2.70
H 2.21 -1.02 -2.43
H 1.87 0.68 -2.70
H 2.93 1.22 -0.36
H 0.26 0.18 -0.79
H -3.73 -0.72 0.82
H -3.42 0.64 1.90
H -2.84 -0.96 2.32
H -0.98 1.48 2.14
H -0.24 -0.10 2.34
H 0.25 0.94 1.00
H -2.40 -0.73 -1.08

Bond lengths, start to saddle to product (Å; atoms in order): C2–H14 1.09, 1.38, 2.39; C3–C5 1.54, 2.33, 4.30; O9–H14 2.82, 1.22, 0.96


C=C(C)C(C=N)COCO → C=C(C)C(C=N)CO.C=O (loss of formaldehyde)

Reactant (Å):
C -2.17 0.95 0.70
C -1.42 0.02 0.11
C -1.87 -0.71 -1.12
C -0.06 -0.33 0.67
C -0.11 -1.63 1.43
N 0.37 -1.72 2.60
C 1.01 -0.46 -0.42
O 1.01 0.66 -1.30
C 1.68 1.77 -0.79
O 3.07 1.60 -0.76
H -1.82 1.48 1.58
H -3.15 1.20 0.32
H -2.91 -0.48 -1.34
H -1.26 -0.42 -1.97
H -1.78 -1.79 -1.00
H 0.24 0.43 1.40
H -0.57 -2.48 0.91
H 0.26 -2.67 2.96
H 0.82 -1.33 -1.04
H 1.99 -0.58 0.04
H 1.39 2.60 -1.44
H 1.39 1.98 0.24
H 3.37 1.49 -1.67

Transition state (Å), 48.0 kcal/mol above it:
C -2.09 1.01 0.40
C -1.33 0.02 -0.06
C -1.68 -0.75 -1.30
C -0.07 -0.36 0.68
C -0.21 -1.68 1.39
N 0.14 -1.79 2.61
C 1.14 -0.46 -0.25
O 1.21 0.68 -1.11
C 1.81 2.07 -0.44
O 2.92 2.03 -1.14
H -1.82 1.56 1.29
H -3.01 1.29 -0.11
H -2.64 -0.44 -1.69
H -0.93 -0.59 -2.08
H -1.73 -1.83 -1.11
H 0.14 0.39 1.44
H -0.63 -2.51 0.81
H -0.01 -2.74 2.94
H 1.07 -1.34 -0.90
H 2.06 -0.53 0.34
H 1.04 2.80 -0.71
H 1.85 1.84 0.63
H 2.26 0.92 -1.53

Product (Å), at 14.2 kcal/mol:
C -2.19 0.82 0.33
C -1.39 -0.14 -0.14
C -1.72 -0.91 -1.38
C -0.12 -0.49 0.59
C -0.27 -1.78 1.36
N 0.09 -1.85 2.58
C 1.08 -0.63 -0.35
O 1.18 0.57 -1.09
C 2.25 2.93 -0.12
O 3.29 2.86 -0.73
H -1.93 1.37 1.23
H -3.11 1.08 -0.16
H -2.70 -0.62 -1.77
H -0.98 -0.72 -2.16
H -1.74 -1.98 -1.20
H 0.11 0.28 1.32
H -0.70 -2.63 0.81
H -0.08 -2.79 2.94
H 0.94 -1.49 -1.01
H 1.98 -0.80 0.25
H 1.36 3.41 -0.53
H 2.15 2.50 0.89
H 2.02 0.58 -1.56

Bond lengths, start to saddle to product (Å; atoms in order): O8–C9 1.40, 1.65, 2.77; O10–H23 0.96, 1.35, 2.74; O8–H23 2.53, 1.15, 0.96